Loss of hydrogen: 12 computed examples (gas phase, no zero-point energy; products apart; closed-shell steps only; ±0.5 kcal/mol)

barrier, reaction energy in kcal/mol
O[SiH2]S>>O=[SiH]S.[H][H]  64  52
C=N/C(N)=C/C>>C=CC(=N)N=C.[H][H]  64  32
C/C(O)=C(/C)C(C)(Cl)Cl>>C=C(C(C)=O)C(C)(Cl)Cl.[H][H]  63  25
N=C=CCCCS>>N#C/C=C\CCS.[H][H]  68  8
CCC(N[SiH3])C(=O)O>>CCC1N[SiH2]OC1=O.[H][H]  41  -9
CN([SiH2]O)SSN>>CN1SSN[SiH]1O.[H][H]  54  5
OCC1(CO)CO1>>O=CC1(CO)CO1.[H][H]  94  27
NC1CCNN1>>N=C1CCNN1.[H][H]  106  23
B[C@H](CC)[C@@](N)(C=N)CC>>CCC(=N)C([BH2-]C#[NH+])CC.[H][H]  93  17
CCC[NH2+][B-](F)(F)F>>CC/C=[NH+]/[B-](F)(F)F.[H][H]  98  33
[BH3-]C(C#[O+])C(=O)O>>BC(=C=O)C(=O)O.[H][H]  19  -5
C=C=C(Br)CN>>C#C/C(Br)=C\N.[H][H]  79  30